Calculated reactions (gas phase, electronic energies; reactants and products apart; closed-shell steps only)

C[SH:3].FC[c:1]1cc[cH:2][nH]1>>C[S:3][C:1]1(CF)C=C[CH2:2]N1
broken S3–H4; formed C1–S3, C2–H4
barrier 39.3 ± 0.6 kcal/mol, energy change 4.0 ± 0.6 kcal/mol

C[SH:3].FC[c:1]1cc[cH:2][nH]1>>C[S:3][C@H:2]1C=C[C@H:1](CF)N1
broken S3–H4; formed C1–H4, C2–S3
barrier 39.9 ± 0.6 kcal/mol, energy change 2.7 ± 0.6 kcal/mol

C[SH:3].FC[c:2]1[nH]cc[cH:1]1>>C[S:3][C:2]1(CF)NC=C[CH2:1]1
broken S3–H4; formed C1–H4, C2–S3
barrier 44.2 ± 0.6 kcal/mol, energy change 1.6 ± 0.6 kcal/mol

C[SH:3].FCc1c[cH:1][cH:2][nH]1>>C[S:3][CH:1]1C=C(CF)N[CH2:2]1
broken S3–H4; formed C1–S3, C2–H4
barrier 52.0 ± 2.1 kcal/mol, energy change 1.2 ± 0.6 kcal/mol

C[SH:3].FC[c:2]1[nH]cc[cH:1]1>>C[S:3][C@H:1]1C=CN[C@@H:2]1CF
broken S3–H4; formed C1–S3, C2–H4
barrier 61.9 ± 2.1 kcal/mol, energy change -0.3 ± 0.6 kcal/mol

CC#C[CH2:1][C:2](=O)[S:3]CC(F)(F)F>>CC#C[CH:1]=[C:2]=O.FC(F)(F)C[SH:3]
broken C1–H4, C2–S3; formed S3–H4
barrier 64.0 ± 0.8 kcal/mol, energy change 31.6 ± 0.8 kcal/mol

CC#C[CH2:1]C(SCC(F)(F)F)=[O:2]>>CC#C/[CH:1]=C(\SCC(F)(F)F)[OH:2]
broken C1–H3; formed O2–H3
barrier 65.4 ± 0.8 kcal/mol, energy change 14.4 ± 0.8 kcal/mol

C[C:4]#[C:3][CH2:1]C(SCC(F)(F)F)=[O:2]>>C[c:4]1[o:2]c(SCC(F)(F)F)[cH:1][cH:3]1
broken C1–H5; formed O2–C4, C3–H5
barrier 68.5 ± 0.8 kcal/mol, energy change -22.5 ± 0.8 kcal/mol

C[C:4]#C[CH2:1][C:2](SCC(F)(F)F)=[O:3]>>C[C:4]1=C=[CH:1][CH:2](SCC(F)(F)F)[O:3]1
broken C1–H5; formed C2–H5, O3–C4
barrier 75.0 ± 0.8 kcal/mol, energy change 45.3 ± 0.8 kcal/mol

CC#CC[C:1](=O)[S:2][CH2:3]C(F)(F)F>>CC#CC[CH:1]=O.FC(F)(F)[CH:3]=[S:2]
broken C1–S2, C3–H4; formed C1–H4
barrier 122.2 ± 0.8 kcal/mol, energy change 40.6 ± 0.8 kcal/mol

C(=[CH2:3])[OH:4].c1c[nH]c([C:1]#[N:2])c1>>C([CH2:3][C:1](c1ccc[nH]1)=[NH:2])=[O:4]
broken O4–H5; formed C1–C3, N2–H5
barrier 23.7 ± 0.7 kcal/mol, energy change -18.6 ± 0.7 kcal/mol

N#Cc1c[cH:1]c[nH:2]1.O[CH:4]=[CH2:3]>>N#CC1=C[C@H:1]([C@@H:4](O)[CH3:3])C=[N:2]1
broken N2–H5; formed C1–C4, H5–C3
barrier 41.5 ± 0.7 kcal/mol, energy change -3.9 ± 0.7 kcal/mol

C(=[CH2:3])[OH:4].N#C[c:2]1[nH]cc[cH:1]1>>N#C[C@@H:2]1NC=C[C@H:1]1[CH2:3]C=[O:4]
broken O4–H5; formed C1–C3, C2–H5
barrier 42.2 ± 0.7 kcal/mol, energy change -4.0 ± 0.7 kcal/mol

C=C[OH:3].N#Cc1c[cH:1][cH:2][nH]1>>C=C[O:3][CH:2]1NC(C#N)=C[CH2:1]1
broken O3–H4; formed C1–H4, C2–O3
barrier 54.2 ± 0.7 kcal/mol, energy change 5.4 ± 0.7 kcal/mol

C(c1[nH]cc[cH:1]1)#[N:2].O[CH:4]=[CH2:3]>>O[C@H:4]1[C@@H:1]2C=CNC2=C=[N:2][CH2:3]1
formed C1–C4, N2–C3
barrier 63.0 ± 0.7 kcal/mol, energy change 44.4 ± 0.7 kcal/mol

N#Cc1ccc[nH:1]1.O[CH:3]=[CH2:2]>>N#Cc1ccc[n:1]1[CH2:2][CH2:3]O
broken N1–H4; formed N1–C2, H4–C3
barrier 66.7 ± 0.7 kcal/mol, energy change -18.1 ± 0.7 kcal/mol